Calculated relative energies of isomers, kcal/mol (gas phase, no zero-point energy; best shapes found; machine-learned potential, ±0.4 kcal/mol)

CC(=O)CNN < C/C(O)=C/NN < C=C(O)CNN < C/C(O)=C\NN < CC1(O)CNN1
0.0, 7.8, 12.5, 14.1, 14.4